[R]CC(=O)OCCCl: computed barriers for 5 substituents R (electronic energies, gas phase; products apart; closed-shell steps only; lowest routes found; ±3 kJ/mol)

R = isopropyl: CC(C)CC(=O)OCCCl → CC(C)C=C=O.OCCCl

| R | barrier (kJ/mol) | reaction energy (kJ/mol) |
|---|---|---|
| carboxy | 290 | +134 |
| trimethylsilyl | 307 | +135 |
| H | 320 | +163 |
| dimethylamino | 323 | +182 |
| isopropyl | 324 | +167 |